Isomers, calculated energies in eV (gas phase, electronic energies; best shapes found; ±0.03 eV)

isomer,energy
C=C(C)/N=C\CN,0.00
C=CC/N=C/CN,0.13
C=CC/N=C\CN,0.33
CC1CN1/C=C/N,0.61

---

isomer,energy
OB(O)Cc1cccc(Br)c1,0.00
OB(O)/C=C1/C=CCC(Br)=C1,1.17
OB1CC2=CC=C[C@@H](Br)[C@@H]2O1,1.23
OB1CC2=C[C@@H](Br)C=C[C@@H]2O1,1.23
OB1CC2=CCC=C(Br)C2O1,1.31

---

isomer,energy
CC1=C2NNCC2N=CC1,0.00
C=C1N=CCC(C)/C1=N/N,0.04
C=C1N=CCC(C)=C1NN,0.33
C=C1N=CCC2(C)[NH2+]N[C-]12,3.71

---

isomer,energy
CC#CC(=O)C(C)CCC,0.00
CC1=C=C(O)C(C)CCC1,0.16
C=C=C=C(O)C(C)CCC,0.79